Computed activation energies (gas phase, no zero-point energy; relative to separate molecules; closed-shell steps only; machine-learned potential, ±2 kJ/mol)

{
  "reactant": "FC1=CCN1.O[C@]1(Cl)C[C@@H]1Cl",
  "reactions_kj_mol": [
    {
      "product": "Cl.FC1=CCN1.O=C1CC1Cl",
      "barrier": 77,
      "type": "loss of hydrogen chloride"
    },
    {
      "product": "FC1(Cl)CCN1.O=C1CC1Cl",
      "barrier": 92
    },
    {
      "product": "F[C@H]1NC[C@@H]1O[C@]1(Cl)C[C@@H]1Cl",
      "barrier": 239,
      "type": "addition"
    }
  ]
}


{
  "reactant": "C=NCCCC",
  "reactions_kj_mol": [
    {
      "product": "C=CC.C=NC",
      "barrier": 235,
      "type": "loss of propene"
    },
    {
      "product": "C/C=C/CNC",
      "barrier": 278
    },
    {
      "product": "CC1CCNC1",
      "barrier": 390
    },
    {
      "product": "C1CCNCC1",
      "barrier": 409
    }
  ]
}